Isomers, calculated energies in kJ/mol (electronic energies, gas phase; best shapes found; machine-learned potential)

N#CCCNC(=O)C(N)F  0
N#CCCN/C(O)=C(/N)F  116 ± 3
N#CCCN[C@@]1(O)N[C@H]1F  182 ± 3
N[C@@H](F)[C@]1(O)N=C=CCN1  260 ± 3

NC(C(=O)NCB(O)O)c1ccco1  0
N[C@@H]1C(=O)N(CB(O)O)[C@]12C=CCO2  54 ± 4
N[C@@H]1C(=O)N(CB(O)O)[C@@H]2C=CO[C@@H]12  75 ± 4

NC1CCN(CC=O)C1=O  0
C=CC(N)C(=O)NCC=O  61 ± 3
NC1CCO/C1=N\CC=O  83 ± 3

NCNC(=O)CN  0
NC/N=C(\O)CN  57 ± 2
N=C(CN)OCN  60 ± 2
NC/N=C(/O)CN  80 ± 2
N/C=C(/O)NCN  108 ± 2

C=C(C)C(O)=C=S  0
CC(C)=C([O-])C#[S+]  75 ± 9
CC1(C)OC1=C=S  87 ± 2
C=C(C)OC#CS  108 ± 2

C[C@@H]1CN=C([C@@H](N)OC(F)(F)F)O1  0
C=CCNC(=O)C(N)OC(F)(F)F  5 ± 4
N[C@@H](OC(F)(F)F)[C@]1(O)C=CCN1  25 ± 4
N/C(OC(F)(F)F)=C1\NCCCO1  72 ± 4
C=CCOC(=N)C(N)OC(F)(F)F  88 ± 4
C=CCN/C(O)=C(\N)OC(F)(F)F  108 ± 4